Calculated barriers for different R in [R]NC(=O)NCOC ([1,3] hydrogen shift) (gas phase, no zero-point energy; closed-shell steps only; lowest routes found; from a machine-learned potential, ±0.6 kcal/mol)

R = formyl: COCNC(=O)NC=O → COC/N=C(/O)NC=O

| R | barrier (kcal/mol) | reaction energy (kcal/mol) |
|---|---|---|
| H | 48.0 | 13.9 |
| trimethylsilyl | 48.7 | 18.1 |
| hydroxy | 52.4 | 21.6 |
| trifluoromethoxy | 52.5 | 17.3 |
| chloro | 54.3 | 18.6 |
| formyl | 59.6 | 24.0 |